Calculated reactions and barriers (electronic energies, gas phase; reactants and products apart)

C1=[C:1](C2CCC2)[CH2:2]1.C[BH:3]C>>C[B:3](C)[CH:1](C=[CH2:2])C1CCC1
broken C1-C2, B3-H4; formed C1-B3, C1-H4
activation energy 17 ± 1 kcal/mol; ΔE -62 ± 1 kcal/mol

* * *

CC(=O)N[C:2]1=[CH:1]C1.c1cc[nH:3]c1>>CC(=O)N[C:2]1([n:3]2cccc2)C[CH2:1]1
broken N3-H4; formed C1-H4, C2-N3
activation energy 36 ± 1 kcal/mol; ΔE -46 ± 1 kcal/mol

CC(=O)N[C:1]1=C[CH2:2]1.c1c[cH:3][cH:4][nH]1>>CC(=O)N[C:1]1([CH:3]2C=CN[CH2:4]2)C=[CH:2]1
broken C2-H5; formed C1-C3, H5-C4
activation energy 44 ± 1 kcal/mol; ΔE 0 ± 1 kcal/mol

CC(=O)[NH:2]C1=[CH:1]C1.c1c[cH:3][cH:4][nH]1>>CC(=O)/[N:2]=C1/C[C@@H:1]1[C@H:4]1NC=C[CH2:3]1
broken N2-H5; formed C1-C4, H5-C3
activation energy 46 ± 1 kcal/mol; ΔE -11 ± 1 kcal/mol

C1=C(NC([CH3:1])=[O:2])C1.c1c[cH:3][cH:4][nH]1>>C1=C[CH:3]([O:2]C(NC2=CC2)=[CH2:1])[CH2:4]N1
broken C1-H5; formed O2-C3, H5-C4
activation energy 55 ± 1 kcal/mol; ΔE 30 ± 1 kcal/mol

* * *

CC(=[O:3])[OH:4].CS(=O)[C:2]1=[CH:1]C1>>CC([O:3][CH:1]1C[CH:2]1S(C)=O)=[O:4]
broken O4-H5; formed C1-O3, C2-H5
activation energy 18 ± 1 kcal/mol; ΔE -42 ± 1 kcal/mol

CC(=O)[OH:3].CS(C1=[CH:1]C1)=[O:2]>>CC(=O)[O:3][CH:1]1C[C-]1[S+](C)[OH:2]
broken O3-H4; formed C1-O3, O2-H4
activation energy 20 ± 1 kcal/mol; ΔE -7 ± 1 kcal/mol

CS(C1=[CH:1]C1)=[O:2].C[C:3](O)=[O:4]>>C[S+]1[C-]2C[CH:1]2[O:4][C:3](C)(O)[O:2]1
formed C1-O4, O2-C3
activation energy 33 ± 1 kcal/mol; ΔE 9 ± 1 kcal/mol

C1=C(S([CH3:1])=[O:2])C1.C[C:3](O)=[O:4]>>C[C:3](O)([O:2][S+](C1=CC1)[CH2-:1])[OH:4]
broken C1-H5; formed O2-C3, H5-O4
activation energy 43 ± 1 kcal/mol; ΔE 32 ± 1 kcal/mol

CS(=O)C1=[CH:1][CH2:2]1.C[C:3](O)=[O:4]>>CS(=O)C1=[CH:2][CH:1]1[C:3](C)(O)[OH:4]
broken C2-H5; formed C1-C3, H5-O4
activation energy 43 ± 1 kcal/mol; ΔE -5 ± 1 kcal/mol

CS(C1=[CH:1]C1)=[O:2].O=C(O)[CH3:3]>>C[S+]([C-]1C[CH:1]1[CH2:3]C(=O)O)[OH:2]
broken C3-H4; formed C1-C3, O2-H4
activation energy 49 ± 1 kcal/mol; ΔE -17 ± 1 kcal/mol

* * *

C1=C(C[C:1]#[N:2])C1.c1c[cH:4][nH][cH:3]1>>C1=C[C@@H:4]2N[C@H:3]1[N:2]=[C:1]2CC1=CC1
formed C1-C4, N2-C3
activation energy 38 ± 1 kcal/mol; ΔE 22 ± 1 kcal/mol

N#CC[C:2]1=[CH:1]C1.c1c[nH:4]c[cH:3]1>>N#CC[C@@H:2]1C[C@H:1]1[C@H:3]1C=C[N:4]=C1
broken N4-H5; formed C1-C3, C2-H5
activation energy 41 ± 1 kcal/mol; ΔE -33 ± 1 kcal/mol

C1=C(C[C:1]#[N:2])C1.c1c[nH:4]c[cH:3]1>>C1=C[N:4]=C[CH:3]1[C:1](CC1=CC1)=[NH:2]
broken N4-H5; formed C1-C3, N2-H5
activation energy 49 ± 1 kcal/mol; ΔE 10 ± 1 kcal/mol

C1=C(C[C:1]#[N:2])C1.c1cc[nH:3]c1>>C1=C(C[C:1](=[NH:2])[n:3]2cccc2)C1
broken N3-H4; formed C1-N3, N2-H4
activation energy 63 ± 1 kcal/mol; ΔE -10 ± 1 kcal/mol

* * *

C(C=[CH2:4])=[CH2:3].OB(O)[C:2]1=[CH:1]C1>>OB(O)[C@:2]12C[C@H:1]1[CH2:3]C=C[CH2:4]2
formed C1-C3, C2-C4
activation energy 13 ± 1 kcal/mol; ΔE -63 ± 1 kcal/mol

* * *

C[S:2][C:1]1=CC1.[PH3:3]>>C1=[CH:1]C1.C[S:2][PH2:3]
broken C1-S2, P3-H4; formed C1-H4, S2-P3
activation energy 37 ± 2 kcal/mol; ΔE -5 ± 1 kcal/mol

CS[C:2]1=[CH:1]C1.[PH3:3]>>CS[C@@H:2]1C[C@H:1]1[PH2:3]
broken P3-H4; formed C1-P3, C2-H4
activation energy 39 ± 1 kcal/mol; ΔE -47 ± 1 kcal/mol